Reactions found by calculation (gas phase, electronic energies; reactants and products apart; closed-shell steps only)

CCC1=C[O:1][CH2:2][SiH2:3]C1 → CCC1=C[O:1][SiH:3]([CH3:2])C1 (rearrangement): broken O1-C2, Si3-H4; formed O1-Si3, C2-H4; activation energy 55 ± 1 kcal/mol, energy change -47 ± 1 kcal/mol

CC[C:1]1=C[O:2][CH2:3][SiH2:4]C1 → CC[CH:1](C=[O:2])C[SiH:4]=[CH2:3] (rearrangement): broken O2-C3, Si4-H5; formed C1-H5; activation energy 64 ± 2 kcal/mol, energy change 17 ± 1 kcal/mol

CCC1=C[O:1][CH2:2][SiH2][CH2:3]1 → CC/C(C=[O:1])=[CH:3]/[SiH2][CH3:2] (rearrangement): broken O1-C2, C3-H4; formed C2-H4; activation energy 66 ± 2 kcal/mol, energy change -8 ± 1 kcal/mol

C=[C:1]([CH2:2]C)[N:3]1C=[C:4](C)CO1 → C=[C:1]=[CH:2]C.C[CH:4]1C=[N:3]OC1 (fragmentation): broken C1-N3, C2-H5; formed C4-H5; activation energy 65 ± 1 kcal/mol, energy change 22 ± 1 kcal/mol

Cl[CH:4]1C(=[NH:1])CC[NH:2][O:3]1 → Cl/[CH:4]=C(/CC[N:2]=[O:3])[NH2:1] (rearrangement): broken N2-H5, O3-C4; formed N1-H5; activation energy 49 ± 1 kcal/mol, energy change 14 ± 1 kcal/mol

ClC1ONC[CH2:2]C1=[NH:1] → ClC1ONC[CH:2]=C1[NH2:1] ([1,3] hydrogen shift): broken C2-H3; formed N1-H3; activation energy 73 ± 1 kcal/mol, energy change -1 ± 1 kcal/mol

ClC1O[NH:3]CC[C:2]1=[NH:1] → Cl[C@@H]1O[N:3]2CC[C@:2]12[NH2:1] (rearrangement): broken N3-H4; formed N1-H4, C2-N3; activation energy 91 ± 1 kcal/mol, energy change 22 ± 1 kcal/mol

Cl[CH:3]1ONCC[C:2]1=[NH:1] → Cl[CH2:3]ONCC[C:2]#[N:1] (rearrangement): broken N1-H4, C2-C3; formed C3-H4; activation energy 99 ± 1 kcal/mol, energy change 0 ± 1 kcal/mol

C[C@@H]1[NH:1][C@@:2]12C[S:3]2 → CC1[N:1]=[C:2]1C[SH:3] (rearrangement): broken N1-H4, C2-S3; formed S3-H4; activation energy 43 ± 1 kcal/mol, energy change 1 ± 1 kcal/mol

C[C@@H]1N[C@@:1]12[CH2:2][S:3]2 → CC1N/[C:1]1=[CH:2]/[SH:3] (rearrangement): broken C1-S3, C2-H4; formed S3-H4; activation energy 54 ± 1 kcal/mol, energy change 5 ± 1 kcal/mol

C[C@@H]1N[C@@:1]12[CH2:2][S:3]2 → C[C@@H]1N[C@@H:1]1[CH:2]=[S:3] (rearrangement): broken C1-S3, C2-H4; formed C1-H4; activation energy 54 ± 1 kcal/mol, energy change -7 ± 1 kcal/mol

C[C@@H:1]1[NH:2][C@@:3]12CS2 → C[CH2:1]/[N:2]=[C:3]1\CS1 (rearrangement): broken C1-C3, N2-H4; formed C1-H4; activation energy 64 ± 1 kcal/mol, energy change -10 ± 1 kcal/mol

CCC(C)=[C:1]=C(C)[NH2:2] → CC/C(C)=[CH:1]/C(C)=[NH:2] ([1,3] hydrogen shift): broken N2-H3; formed C1-H3; activation energy 53 ± 1 kcal/mol, energy change -16 ± 1 kcal/mol

C[C:3](=C=[C:4](C)N)[CH2:2][CH3:1] → C[C:3]#C[CH:4](C)N.[CH2:1]=[CH2:2] (loss of ethylene): broken C1-H5, C2-C3; formed C4-H5; activation energy 61 ± 1 kcal/mol, energy change 31 ± 1 kcal/mol

CCC(=C=[C:2](C)[NH2:3])[CH3:1] → CCC(C#[C:2]C)=[CH2:1].[NH3:3] (loss of ammonia): broken C1-H4, C2-N3; formed N3-H4; activation energy 62 ± 1 kcal/mol, energy change 16 ± 1 kcal/mol

CCC(C)=[C:1]=C(C)[NH2:2] → CC/C(C)=[CH:1]\C(C)=[NH:2] ([1,3] hydrogen shift): broken N2-H3; formed C1-H3; activation energy 69 ± 1 kcal/mol, energy change -17 ± 1 kcal/mol

CCC(C)=C=C([CH3:1])[NH2:2] → CC/C(C)=[C-]/C(=[CH2:1])[NH3+:2] ([1,3] hydrogen shift): broken C1-H3; formed N2-H3; activation energy 76 ± 1 kcal/mol, energy change 61 ± 1 kcal/mol

CCC(=C=[C:2](N)[CH3:3])[CH3:1] → CCC(C#[C:2]N)=[CH2:1].[CH4:3] (loss of methane): broken C1-H4, C2-C3; formed C3-H4; activation energy 96 ± 1 kcal/mol, energy change 25 ± 1 kcal/mol

C[C@@H](CO)[C@H:3](C)[C@H:1](C)[Cl:2] → CC(CO)/[C:3](C)=[CH:1]\C.[ClH:2] (loss of hydrogen chloride): broken C1-Cl2, C3-H4; formed Cl2-H4; activation energy 52 ± 1 kcal/mol, energy change 18 ± 1 kcal/mol

C[C@H](Cl)[C@@H](C)[C@@H:1](C)[CH2:2][OH:3] → C[C@H](Cl)[C@@H](C)[C:1](C)=[CH2:2].[OH2:3] (loss of water): broken C1-H4, C2-O3; formed O3-H4; activation energy 73 ± 1 kcal/mol, energy change 8 ± 1 kcal/mol

C[C@H](Cl)[C@@H](C)[C@@H:1](C)[CH2:2][OH:3] → C[C@H](Cl)[C@@H](C)[CH2:1]C.[CH2:2]=[O:3] (loss of formaldehyde): broken C1-C2, O3-H4; formed C1-H4; activation energy 94 ± 1 kcal/mol, energy change 18 ± 1 kcal/mol

C[C@H](Cl)[C@@H:1](C)[C@@H:2](C)[CH2:3]O → C/[CH:2]=[CH:3]\O.CC(Cl)[CH2:1]C (fragmentation): broken C1-C2, C3-H4; formed C1-H4; activation energy 112 ± 1 kcal/mol, energy change 18 ± 1 kcal/mol

CC1=[CH:1]S[CH:2]([O:3][C:4]#N)[S:5]1 → CC([CH:1](S[CH:2]=[O:3])[C:4]#N)=[S:5] (rearrangement): broken C2-S5, O3-C4; formed C1-C4; activation energy 50 ± 1 kcal/mol, energy change -6 ± 1 kcal/mol

CC1=CS[CH:1]([O:2][C:3]#N)[S:4]1 → C/C(=C/S[CH:1]=[O:2])[S:4][C:3]#N (rearrangement): broken C1-S4, O2-C3; formed C3-S4; activation energy 53 ± 1 kcal/mol, energy change -6 ± 1 kcal/mol

C[C:1]1=C[S:2][CH:3]([O:4][C:5]#N)S1 → C[C:1](C=[S:2])(S[CH:3]=[O:4])[C:5]#N (rearrangement): broken S2-C3, O4-C5; formed C1-C5; activation energy 54 ± 1 kcal/mol, energy change -2 ± 1 kcal/mol

NC/C(=C(\CF)[OH:3])[CH2:1][OH:2] → NCC(C(CF)=[O:3])=[CH2:1].[OH2:2] (loss of water): broken C1-O2, O3-H4; formed O2-H4; activation energy 33 ± 1 kcal/mol, energy change 3 ± 1 kcal/mol

OC/C(=C(\O)[CH2:3]F)[CH2:2][NH2:1] → OCC(/C(O)=[CH:3]/F)=[CH2:2].[NH3:1] (loss of ammonia): broken N1-C2, C3-H4; formed N1-H4; activation energy 57 ± 1 kcal/mol, energy change 13 ± 1 kcal/mol

OC/C(=C(/CF)[OH:3])[CH2:2][NH2:1] → OCC(C(CF)=[O:3])=[CH2:2].[NH3:1] (loss of ammonia): broken N1-C2, O3-H4; formed N1-H4; activation energy 60 ± 1 kcal/mol, energy change 6 ± 1 kcal/mol

NC/[C:1](CO)=C(\CF)[OH:2] → NC[CH:1](CO)C(CF)=[O:2] ([1,3] hydrogen shift): broken O2-H3; formed C1-H3; activation energy 64 ± 1 kcal/mol, energy change -8 ± 1 kcal/mol

N[CH2:1]/C(CO)=C(/O)[CH2:2][F:3] → N/[CH:1]=C(\CO)C(O)=[CH2:2].[FH:3] (loss of hydrogen fluoride): broken C1-H4, C2-F3; formed F3-H4; activation energy 69 ± 1 kcal/mol, energy change 3 ± 1 kcal/mol

NC/C(=C(/O)[CH2:3]F)[CH2:1][OH:2] → NCC(/C(O)=[CH:3]/F)=[CH2:1].[OH2:2] (loss of water): broken C1-O2, C3-H4; formed O2-H4; activation energy 78 ± 1 kcal/mol, energy change 10 ± 1 kcal/mol

F[CH2:4]C(CCl)=[CH2:3].OC(O)C[N:2]=[CH2:1] → OC(O)C[NH:2][CH2:1][CH2:3]/C(CCl)=[CH:4]/F (addition): broken C4-H5; formed C1-C3, N2-H5; activation energy 32 ± 1 kcal/mol, energy change -21 ± 1 kcal/mol

FC[C:4](CCl)=[CH2:3].OC(O)[CH2:2]N=[CH2:1] → OC(O)/[CH:2]=N/[CH2:1][CH2:3][CH:4](CF)CCl (addition): broken C2-H5; formed C1-C3, H5-C4; activation energy 33 ± 1 kcal/mol, energy change -25 ± 1 kcal/mol

FC[C:4](CCl)=[CH2:3].OC(O)[CH2:2]N=[CH2:1] → OC(O)/[CH:2]=N/[CH2:1][C:4](CF)(CCl)[CH3:3] (addition): broken C2-H5; formed C1-C4, H5-C3; activation energy 36 ± 1 kcal/mol, energy change -28 ± 1 kcal/mol

C=NCC(O)[OH:1].FC[C:3](CCl)=[CH2:2] → C=NC[C@H](O)[O:1][CH2:2][C@@H:3](CF)CCl (addition): broken O1-H4; formed O1-C2, H4-C3; activation energy 61 ± 1 kcal/mol, energy change -14 ± 1 kcal/mol

CC[CH:1]=C=[N:2][S:3][CH3:4] → CC[CH2:1]C#[N:2].[S:3]=[CH2:4] (fragmentation): broken N2-S3, C4-H5; formed C1-H5; activation energy 26 ± 1 kcal/mol, energy change -9 ± 1 kcal/mol

CSN=[C:3]=[CH:2]C[CH3:1] → CS/N=[CH:3]/[CH:2]1C[CH2:1]1 (rearrangement): broken C1-H4; formed C1-C2, C3-H4; activation energy 56 ± 2 kcal/mol, energy change -2 ± 1 kcal/mol

CS[N:4]=C=[CH:3][CH2:2][CH3:1] → CS[NH:4]C#[CH:3].[CH2:1]=[CH2:2] (loss of ethylene): broken C1-H5, C2-C3; formed N4-H5; activation energy 68 ± 1 kcal/mol, energy change 44 ± 1 kcal/mol

ClC[C:1]1=C[NH:2][S:3]C1 → ClC[C:1]1(C=[NH:2])C[S:3]1 ([1,3] shift of a group): broken N2-S3; formed C1-S3; activation energy 48 ± 2 kcal/mol, energy change 0 ± 1 kcal/mol

ClCC1=CN[S:1][CH2:2]1 → ClCC(/C=[NH+]/[S-:1])=[CH2:2] (ring opening): broken S1-C2; activation energy 51 ± 2 kcal/mol, energy change 13 ± 1 kcal/mol

ClCC1=C[NH:1][S:2]C1 → ClCC1=C[N:1]=[SH:2]C1 ([1,2] hydrogen shift): broken N1-H3; formed S2-H3; activation energy 61 ± 1 kcal/mol, energy change 30 ± 1 kcal/mol

ClCC1=C[NH:1]S[CH2:2]1 → ClCc1c[n:1]s[cH:2]1.[H:3][H:4] (loss of hydrogen): broken N1-H3, C2-H4; formed H3-H4; activation energy 66 ± 1 kcal/mol, energy change 4 ± 1 kcal/mol

Br[C@]12S[C@H]1[CH:4]=[CH:3]2.CC(C)[NH:1]C=[S:2] → CC(C)/[N:1]=C/[S:2][C@@H:4]1[C@@H]2S[C@]2(Br)[CH2:3]1 (addition): broken N1-H5; formed S2-C4, H5-C3; activation energy 23 ± 1 kcal/mol, energy change -30 ± 1 kcal/mol

Br[C@]12S[C@H]1[CH:3]=[CH:2]2.CC(C)[NH:1]C=S → CC(C)[N:1](C=S)[C@@H:2]1[C@@]2(Br)S[C@H]2[CH2:3]1 (addition): broken N1-H4; formed N1-C2, H4-C3; activation energy 56 ± 1 kcal/mol, energy change -34 ± 1 kcal/mol